Isomers by computed energy, kcal/mol (gas phase, no zero-point energy; best shapes found)

CCC1(F)CNCO1  0
CC[C@@H]1OCN[C@@H]1F  7 ± 1
C/C=C(\F)CNCO  19 ± 1

[O+]#CCC(F)(F)F  0
O=C(F)C[C+](F)F  23 ± 1
[OH+]=C=CC(F)(F)F  41 ± 1

C=C1CC1C#[O+]  0
C#CCCC#[O+]  2 ± 1
C=C=CC1=[O+]C1  25 ± 1
[OH+]=C1C#CCC1  45 ± 1
C1C[C@@]23O[C@@H]2[C+]13  66 ± 1
C=C=[O+]C1=CC1  75 ± 1

N#CNCF  0
N=C=NCF  5 ± 1
N=C/N=C/F  6 ± 1
C=NC(=N)F  6 ± 1
NC#[N+][CH-]F  31 ± 1

CCC(=C=NC)C=S  0
C/N=C1\CC\C1=C\S  1 ± 1
C/N=C/[C@@]12CC[C@@H]1S2  4 ± 1
CN=C=CCCC=S  12 ± 1
CN=C=C1CCC1S  17 ± 1

C/C(=C/S)C12N=S1N2  0
CC1(C23N=S2N3)CS1  0
C=C(CS)C12N=S1N2  4 ± 1
CC1(C(=N)N=S)CS1  12 ± 2

C=CC(=O)CC1C=CN=CN1  0
C=CC(=O)CC1N=CC=CN1  2 ± 1
C=CC(=C)OC1C=CNC=N1  15 ± 1
C=C=C1CN2CNC=CC2O1  37 ± 1
C1=C[C@@H]2OC3=CC[C@H](N1)N2C3  44 ± 1

CB(O)C=P  0
CB/P=C/O  46 ± 1
CBC(O)=P  48 ± 1
CB1PC1O  54 ± 1

CO/C=C(/N)CC=O  0
COC(C=C=O)CN  2 ± 1
CO[C@@H]1[C@@H](N)[C@H]1C=O  10 ± 1
CO[C@@H]1[C@H]2N[C@H](O)[C@H]21  29 ± 1
CO[C@H]1/C(=C\O)[C@@H]1N  30 ± 1

C[SiH2]N=C=N  0
[C-]#[N+]C[SiH2]N  21 ± 1
N=C=NC[SiH3]  40 ± 1
N=CN1C[SiH2]1  43 ± 1
[SiH3]NC1=NC1  45 ± 1
N=C/N=C\[SiH3]  47 ± 1